Substituent effects on [R]CC(=O)OC with vinyl alcohol (addition), computed (gas phase, no zero-point energy; relative to separate molecules; lowest routes found; from a machine-learned potential, ±3 kJ/mol)

R = dimethylphosphino: C=CO.COC(=O)CP(C)C → COC(O)(CC=O)CP(C)C

| R | barrier relative to R = H (kJ/mol) | reaction energy (kJ/mol) |
|---|---|---|
| hydroxy | -11 | -32 |
| carbamoyl | -5 | -29 |
| dimethylphosphino | -1 | -21 |
| H | 0 | -22 |
| fluoromethyl | 10 | -27 |
| cyanomethyl | 11 | -27 |
(R = H: 103 kJ/mol)